Computed activation energies (gas phase, no zero-point energy; relative to separate molecules; closed-shell steps only)

Reactions of CC#C[C@@H](CN)[C@@](C)(F)CC

| product | barrier (kcal/mol) | kind |
|---|---|---|
| C=N.CC=C=CC(C)(F)CC | 51.5 ± 0.8 |  |
| C=C(C#CC)C(C)(F)CC.N | 58.8 ± 0.8 | loss of ammonia |
| C/C=C(/C)F.CC=C=CCN | 67.2 ± 0.8 |  |
| CC#CC(CN)C(C)(C)CF | 79.5 ± 0.8 |  |

Reactions of CNC.CS(=O)/C=C\O

| product | barrier (kcal/mol) | kind |
|---|---|---|
| CNCC(CO)S(C)=O | 66.0 ± 2.1 | addition |
| CNCO[S+](C)[CH-]CO | 68.1 ± 0.7 | addition |

Reactions of O=C1C(=S)P2NCCC12

| product | barrier (kcal/mol) | kind |
|---|---|---|
| [O-]C1=CCC[NH+]=PC1=S | 32.2 ± 2.1 | ring opening |
| O=CC(=S)P1C=CCN1 | 60.5 ± 0.6 |  |
| O=C(C=S)C1CCN=P1 | 61.1 ± 0.6 |  |
| OC1=C2CCNP2C1=S | 73.2 ± 0.7 | [1,3] hydrogen shift |
| O=C1CCCN=PC1=S | 85.4 ± 0.6 |  |